Calculated reactions (gas phase, no zero-point energy; relative to the pair in contact)

# C/C=C/C(C)(C)C.C=[O+]C
- C=[O+]CC(CC)C(C)(C)C: Ea = 5 ± 1 kcal/mol

---

# C/C=C/C.C=[O+]C
- C=CC(C)C[OH+]C: Ea = 4 ± 1 kcal/mol
- CCC(C)/C=[O+]/C: Ea = 8 ± 1 kcal/mol
- CC1CC[O+](C)C1: Ea = 23 ± 1 kcal/mol
- C/C=C(\[CH+]C)OC.[H][H]: Ea = 47 ± 1 kcal/mol

---

# C=C(C)C1CO1.O=N[O-]
- C=C(C)C([O-])CON=O: Ea = 20 ± 1 kcal/mol
- C=C(C)C(C[O-])ON=O: Ea = 22 ± 1 kcal/mol
- [CH2-]O/C=C(\C)CON=O: Ea = 64 ± 1 kcal/mol

---

# C#CC/C=C\C.O=[N+]=O
- C#CCC(C=C)[N+](=O)O: Ea = 3 ± 1 kcal/mol

---

# C=C(C)Cl.O=[N+]=O
- C=C(Cl)CO[NH+]=O: Ea = 5 ± 2 kcal/mol

---

# C=C(C)C(=O)O.O=[N+]=O
- C=C(C)C#[O+].O=[N+]([O-])O: Ea = 18 ± 1 kcal/mol
- CC1=C(O)O[N+](=O)OC1: Ea = 32 ± 1 kcal/mol
- C=C(C)C#[O+].O=NOO: Ea = 45 ± 1 kcal/mol

---

# C/C=C\C(C)C.C=[OH+]
- C/C=C\[C+](C)C.CO: Ea = 10 ± 1 kcal/mol

---

# C=CC/C=C/C.C=[OH+]
- C=CCCC(C)C=[OH+]: Ea = 8 ± 1 kcal/mol

---

# C=C(C)COC.C[C+](C)C
- COC[C+](C)CC(C)(C)C: Ea = 34 ± 1 kcal/mol

---

# C/C=C\C(F)F.C[C+](C)C
- C/C=C\[CH+]F.CC(C)(C)F: Ea = 6 ± 1 kcal/mol
- C/C=C\[C+](F)F.CC(C)C: Ea = 17 ± 1 kcal/mol

---

# C=C/C=C\Br.C=C[O-]
- C=COC/C=C\[CH-]Br: Ea = 12 ± 1 kcal/mol

---

# C=C/C=C/S(C)(=O)=O.C=C[O-]
- C=COC(C=C)C=S(C)(=O)[O-]: Ea = 4 ± 1 kcal/mol
- C=C=CC=S(C)(=O)[O-].C=CO: Ea = 14 ± 1 kcal/mol